Calculated reaction path (gas phase, electronic energies; ±0.6 kcal/mol)

C=C1CC1(C)SN → CC1=C(CSN)C1 ([1,3] shift of a group)

16
reactant, positions in Å
C 2.06 -0.07 1.63
C 1.11 -0.36 0.76
C 0.43 -1.34 -0.08
C -0.02 0.13 -0.03
C 0.21 1.00 -1.23
S -1.47 0.48 0.95
N -2.70 0.16 -0.19
H 2.76 -0.82 1.97
H 2.16 0.94 2.02
H -0.21 -2.08 0.38
H 0.93 -1.66 -1.00
H 0.33 2.04 -0.93
H 1.10 0.69 -1.77
H -0.65 0.94 -1.91
H -3.26 0.99 -0.36
H -3.28 -0.60 0.11

16
transition state, 47.5 kcal/mol above the reactant
C 1.25 0.04 1.64
C 1.19 -0.40 0.34
C 0.84 -1.58 -0.52
C 0.59 -0.13 -0.84
C 0.36 0.79 -1.97
S -1.11 0.30 0.96
N -2.67 0.66 1.37
H 1.41 -0.67 2.44
H 1.38 1.09 1.86
H -0.01 -2.20 -0.26
H 1.66 -2.09 -1.02
H 0.31 1.82 -1.63
H 1.17 0.70 -2.69
H -0.57 0.55 -2.48
H -2.98 1.61 1.49
H -3.32 -0.06 1.64

16
product, 13.3 kcal/mol relative to the reactant
C -0.01 0.30 1.19
C 0.38 -0.25 -0.12
C 0.54 -1.52 -0.91
C 0.74 -0.09 -1.35
C 1.10 0.76 -2.51
S -1.80 0.06 1.39
N -1.95 0.45 3.04
H 0.47 -0.24 2.00
H 0.22 1.36 1.26
H -0.34 -2.06 -1.24
H 1.41 -2.15 -0.73
H 1.04 1.81 -2.25
H 2.11 0.53 -2.84
H 0.43 0.56 -3.34
H -2.54 1.25 3.18
H -2.30 -0.34 3.57

Changing bonds at start, saddle and product (Å; atoms numbered as listed): C4–S6 1.78, 2.51, 3.74; C1–S6 3.63, 2.47, 1.82


[O-]OC=[SH+] → SC1OO1 (ring closure (ring of 3))

6
reactant, positions in Å
C 0.01 0.08 -0.02
O 0.76 0.90 0.57
O 0.22 2.15 0.81
S 0.63 -1.49 -0.35
H -0.98 0.41 -0.29
H -0.50 -1.90 -0.93

6
transition state, 11.1 kcal/mol above the reactant
C -0.02 0.09 0.15
O 0.70 0.80 0.93
O 0.33 2.06 0.22
S 0.65 -1.36 -0.46
H -1.03 0.39 -0.09
H -0.50 -1.82 -0.97

6
product, -24.7 kcal/mol relative to the reactant
C -0.04 0.32 0.11
O 0.58 0.82 1.24
O 0.61 1.51 -0.13
S 0.65 -1.16 -0.60
H -1.13 0.35 0.10
H -0.54 -1.68 -0.94

Changing bonds at start, saddle and product (Å; atoms numbered as listed): C1–O3 2.23, 2.01, 1.38


N=CC1=C(F)CCNO1 → C=C(F)C(=O)C=N.C=N (retro-[4+2] cycloaddition)

16
reactant, positions in Å
N -2.09 2.18 -1.24
C -1.64 0.99 -1.34
C -0.61 0.41 -0.46
C -0.16 -0.84 -0.56
F -0.70 -1.68 -1.46
C 0.94 -1.41 0.26
C 1.55 -0.26 1.07
N 0.55 0.67 1.57
O -0.12 1.29 0.47
H -1.65 2.65 -0.45
H -2.00 0.35 -2.13
H 1.69 -1.86 -0.40
H 0.56 -2.20 0.91
H 2.23 0.32 0.45
H 2.10 -0.63 1.93
H -0.19 0.15 2.05

16
transition state, 25.6 kcal/mol above the reactant
N -2.56 1.91 -0.98
C -1.89 0.86 -1.25
C -1.06 0.16 -0.23
C -0.21 -0.92 -0.58
F -0.04 -1.23 -1.87
C 0.74 -1.38 0.36
C 1.88 -0.08 0.69
N 1.28 1.03 1.22
O -0.99 0.57 0.94
H -2.40 2.15 0.00
H -1.92 0.45 -2.26
H 1.35 -2.20 0.01
H 0.32 -1.52 1.35
H 2.34 0.10 -0.28
H 2.52 -0.65 1.36
H 1.08 0.87 2.20

16
product, -11.5 kcal/mol relative to the reactant
N -2.36 1.81 -0.15
C -1.51 0.95 -0.52
C -1.16 -0.24 0.36
C -0.30 -1.31 -0.21
F 0.22 -1.03 -1.42
C -0.06 -2.47 0.38
C 2.41 1.04 -0.24
N 1.32 1.19 0.40
O -1.63 -0.34 1.47
H -2.70 1.55 0.78
H -1.02 1.04 -1.48
H 0.56 -3.21 -0.09
H -0.50 -2.66 1.35
H 2.45 0.31 -1.04
H 3.32 1.61 -0.04
H 1.41 1.90 1.13

Changing bonds at start, saddle and product (Å; atoms numbered as listed): C6–C7 1.53, 1.75, 4.34; N8–O9 1.43, 2.33, 3.49